Computed reactions and their energies (gas phase, no zero-point energy; relative to the pair in contact; products in contact; closed-shell steps only; from a machine-learned potential, ±0.6 kcal/mol)

reaction, reaction energy (kcal/mol)
COC(=O)/C=C/c1ccncc1.[Cl-]>>COC(=O)/C=C/C1=CC(=N)C=C1.[Cl-]  23.3
C/C=C/C(=O)OC.[Cl-]>>C/C=C/C(=O)[O-].CCl  11.1
C/C=C/C(=O)OC.[Cl-]>>CCl.[CH-]=CC(=O)OC  71.9
C/C=C/C(=O)OC.[Cl-]>>C/C=C\Cl.CO[C-]=O  64.1
COC(=O)/C=C\O.[Cl-]>>CCl.O=C([O-])/C=C\O  2.2
COC(=O)/C=C\O.[Cl-]>>COC=O.[O-]/C=C/Cl  42.0
COC(=O)/C=C/CF.[C-]#N>>CO/C([O-])=C/C(C#N)CF  -16.4
COC(=O)/C=C/CF.[C-]#N>>COC([O-])(C#N)/C=C/CF  4.6
COC(=O)/C=C/CF.[C-]#N>>CO[C-](/C=C/CF)OC#N  42.9